Computed reactant, transition state and product (gas phase, electronic energies; from a machine-learned potential, ±2 kJ/mol)

C1=NSC2=NNC12 → N=Nc1ccns1 (ring opening)

Reactant (Å):
C 0.654 0.864 -0.754
N 0.746 0.177 -1.840
S 0.162 -1.442 -1.708
C -0.411 -1.086 -0.097
N -1.565 -0.974 0.507
N -1.166 0.301 1.086
C 0.204 0.136 0.471
H 1.008 1.888 -0.770
H -1.166 0.242 2.103
H 0.993 0.028 1.216

Transition state (Å), 55 kJ/mol above it:
C 0.871 0.862 -0.829
N 0.855 0.147 -1.918
S 0.032 -1.317 -1.768
C -0.405 -0.960 -0.131
N -1.434 -1.115 0.680
N -1.424 0.161 1.190
C 0.277 0.228 0.333
H 1.385 1.812 -0.847
H -1.498 0.101 2.218
H 0.799 0.214 1.283

Product (Å), at -179 kJ/mol:
C 1.253 0.800 -0.997
N 1.082 -0.046 -2.004
S -0.102 -1.110 -1.623
C -0.409 -0.447 -0.084
N -1.409 -1.036 0.721
N -1.543 -0.464 1.826
C 0.428 0.622 0.131
H 2.006 1.569 -1.100
H -2.284 -0.972 2.316
H 0.438 1.218 1.027

Changing bonds at start, saddle and product (Å; atoms numbered as listed): N6–C7 1.51, 1.91, 2.82